Lowest calculated barriers found (gas phase, no zero-point energy; ±0.6 kcal/mol)

reactant: C#C/C(=C\N=C)CC
product: CCC1=C=CCN=C1
barrier: 31.6 kcal/mol
reaction energy: 7.3 kcal/mol